Calculated reactions (electronic energies, gas phase; products apart; from a machine-learned potential)

reactant: C[C@]1(C#N)[C@@H:1]2[O:2][CH2:3][N:4]12
product: CC(C#N)([CH:1]=[O:2])[N:4]=[CH2:3]
bonds: broken C1–N4, O2–C3
reaction energy: -32.9 ± 0.6 kcal/mol
barrier: 22.7 ± 0.6 kcal/mol

reactant: C[C@]1(C#N)[C@@H:1]2[O:2][CH2:3][N:4]12
product: CC1(C#N)[CH:1]=[N:4]1.[O:2]=[CH2:3]
bonds: broken C1–O2, C3–N4
reaction energy: 10.2 ± 0.6 kcal/mol
barrier: 51.4 ± 2.1 kcal/mol